Calculated relative energies of isomers, kJ/mol (electronic energies, gas phase; best shapes found)

C=NN(C)C1(O)CNCN1  0
C/N=N\CC/N=C(\O)CN  13 ± 3
C=NN(C)C(O)(CN)N=C  29 ± 3

COC1(F)CSCS1  0
COC(=S)CSCF  35 ± 2
CO/C(F)=C/SCS  94 ± 2
[CH2-][S+]1SCC1(F)OC  187 ± 2
C/[O+]=C(\F)CSC[S-]  306 ± 9